Easiest reactions found, calculated (gas phase, electronic energies; reactants and products apart; closed-shell steps only; from a machine-learned potential)

reaction, barrier, reaction energy (kJ/mol)
C/C=C1/CCC(N)=N1 -> C/C=C1/CCC(=N)N1 | 216 ± 2 | +7 ± 2
C/C=C1/CCC(N)=N1 -> CCC1=NC(N)=CC1 | 319 ± 3 | +23 ± 2
C/C=C1/CCC(N)=N1 -> C/C=C1/CC=C(N)N1 | 373 ± 2 | +59 ± 2
C/C=C1/CCC(N)=N1 -> C=CC1=NC(N)CC1 | 376 ± 2 | +47 ± 2
C/C=C1/CCC(N)=N1 -> C/C=C(/CC)N=C=N | 394 ± 2 | +82 ± 2
C=C1SCON=C(C)S1 -> C=C1SN=C(C)S1.C=O | 206 ± 9 | -90 ± 3
C=C1SCON=C(C)S1 -> CC#N.S=C1COCS1 | 237 ± 9 | -137 ± 3
C=C1SCON=C(C)S1 -> C=C1[N-]OC[S+]=C(C)S1 | 269 ± 9 | +206 ± 3
C=C1SCON=C(C)S1 -> C=C=S.C=O.CN=C=S | 311 ± 3 | +37 ± 3
FC(Cl)PCl.N#CC1(Br)CC1 -> N=C(P(Cl)C(F)Cl)C1(Br)CC1 | 152 ± 3 | -61 ± 3
FC(Cl)PCl.N#CC1(Br)CC1 -> FC(Cl)P/N=C(\Cl)C1(Br)CC1 | 175 ± 3 | -5 ± 3
FC(Cl)PCl.N#CC1(Br)CC1 -> FC(Cl)P(Cl)/N=C/C1(Br)CC1 | 195 ± 3 | -92 ± 3
CC1CSC1=O.COC/C=C/N -> COC/C=C/NC(=O)C(C)CS | 104 ± 4 | -92 ± 4